Isomers by computed energy, kJ/mol (electronic energies, gas phase; best shapes found; machine-learned potential, ±3 kJ/mol)

COC(=O)CCC(=O)C(=O)O  0
CCC(=O)C(=O)OC(=O)OC  50
COC1(O)CC=C(C(=O)O)O1  72
COC1=CCC(O)(C(=O)O)O1  92
COC(=O)CCC1(O)OC1=O  105

---

ClCC1=CC2=CC=CC2C=C1  0
C#CCc1cccc(CCl)c1  19
C#C/C=C1/C=CC=C(CCl)C1  111
C#C/C=C1/C=C(CCl)C=CC1  115
ClCC1=C[C@@]23C=C[C@H]1C=C2C3  239
ClCC1=CCC2C#CCC2=C1  337

---

CC1(C)CCC(=N)N1  0
CC(C)(N)CCC#N  24
CC1(N)CCC(=N)C1  30
CC(C)(N)CC1C=N1  212

---

C[C@@H]1CCC[C@](C)(F)C1=O  0
C[C@@H]1C(=O)[C@](C)(F)C[C@@H]1C  13
C[C@@H]1C[C@H]2C[C@@](C)(F)[C@@H]1O2  33
CC[C@@]1(O)CC=C[C@@]1(C)F  59
C/C=C1/O[C@@H](C)C[C@@]1(C)F  76
C=CCC(C)(F)C(=O)CC  80
C/C=C1/OCCCC1(C)F  93